Isomers, calculated energies in eV (gas phase, electronic energies; best shapes found; ±0.02 eV)

isomer,energy
CC(=O)C(C)(N)Br,0.00
CC(N)(Br)CC=O,0.32
C[C@@](N)(Br)[C@@H]1CO1,1.28